Substituent effects on [R]C1=CC1 with methaniminium (addition), computed (gas phase, electronic energies; relative to the pair in contact; lowest routes found; machine-learned potential)

R = hydroxy: C=[NH2+].OC1=CC1 → C[NH2+]C1C=C1O

barrier, kcal/mol
C=[NH2+].OC1=CC1 → C[NH2+]C1C=C1O: 4.6 ± 0.4
C=[NH2+].[SiH3]C1=CC1 → C[NH2+]C1C=C1[SiH3]: 9.3 ± 0.4
C=[NH2+].FC1=CC1 → C[NH2+]C1C=C1F: 11.6 ± 0.5
C1=C(Cc2ccccc2)C1.C=[NH2+] → C[NH2+]C1C=C1Cc1ccccc1: 12.3 ± 0.9
C=[NH2+].OB(O)C1=CC1 → C[NH2+]C1C=C1B(O)O: 19.1 ± 0.6
C=[NH2+].O=C(O)C1=CC1 → C[NH2+]C1C=C1C(=O)O: 27.3 ± 0.6